Computed reactions and their energies (gas phase, electronic energies; products apart; ±0.6 kcal/mol)

reaction, reaction energy (kcal/mol)
C=CC(=O)Cc1ccc(C(F)(F)F)cc1>>O=C1CC2=C[C@H]3C[C@@H]1[C@@H]2C=C3C(F)(F)F  25.7
C=CC(=O)Cc1ccc(C(F)(F)F)cc1>>C[C@H]1C(=O)[C@H]1c1ccc(C(F)(F)F)cc1  22.3
N#CC(O)CB(O)O>>C=CC#N.OB(O)O  -5.1
N#CC(O)CB(O)O>>N=C1OB(O)CC1O  0.2
N#CC(O)CB(O)O>>N#C/C=C/B(O)O.O  7.7
N#CC(O)CB(O)O>>O=CCB(O)O.[C-]#[NH+]  26.5
N#CC(O)CB(O)O>>CB(O)O.N#CC=O  21.6